Calculated reactions (gas phase, electronic energies; reactants and products apart; from a machine-learned potential, ±0.7 kcal/mol)

C[C:3](=O)[O:2]C(CCl)=[O:1].N[NH2:4] → C[C:3](=O)[NH:4]N.ClCC([OH:1])=[O:2] (exchange): broken O2–C3, N4–H5; formed O1–H5, C3–N4; barrier 4.2 kcal/mol   reaction energy -17.1 kcal/mol

CC(=O)[O:2][C:1](=O)CCl.N[NH2:3] → CC(=O)[OH:2].N[NH:3][C:1](=O)CCl (exchange): broken C1–O2, N3–H4; formed C1–N3, O2–H4; barrier 25.5 kcal/mol   reaction energy -20.9 kcal/mol